Computed reactant, transition state and product (gas phase, electronic energies; ±0.7 kcal/mol)

C/C=C(\C)C(C)N(C)N → C/C=C(\C)CC.CN=N

Reactant (Å):
C 0.00 -3.27 -0.23
C 0.50 -1.86 -0.17
C -0.19 -0.77 0.19
C -1.63 -0.76 0.60
C 0.51 0.58 0.23
C 0.51 1.14 1.65
N -0.16 1.50 -0.70
C 0.44 2.82 -0.70
N -0.09 1.02 -2.05
H -1.05 -3.36 0.02
H 0.15 -3.69 -1.23
H 0.56 -3.90 0.47
H 1.54 -1.72 -0.45
H -2.15 -1.68 0.34
H -2.14 0.08 0.13
H -1.73 -0.62 1.68
H 1.55 0.43 -0.09
H -0.49 1.48 1.92
H 0.81 0.37 2.35
H 1.20 1.98 1.75
H 0.30 3.30 0.27
H 1.51 2.80 -0.93
H -0.06 3.42 -1.46
H -0.71 0.23 -2.11
H 0.85 0.66 -2.23

Transition state (Å), 50.2 kcal/mol above it:
C -0.28 -2.75 -1.05
C 0.37 -1.47 -0.59
C -0.05 -0.77 0.57
C -1.41 -1.05 1.14
C 0.62 0.38 0.91
C 0.20 1.30 2.02
N -0.26 1.52 -0.88
C 0.80 2.52 -0.98
N -0.26 0.68 -1.89
H -1.36 -2.65 -1.10
H 0.07 -3.02 -2.04
H -0.05 -3.58 -0.38
H 1.43 -1.39 -0.81
H -1.62 -2.12 1.19
H -2.18 -0.59 0.52
H -1.51 -0.64 2.14
H 1.61 0.51 0.50
H -0.79 1.71 1.83
H 0.17 0.78 2.98
H 0.90 2.13 2.12
H 0.95 2.99 -0.01
H 1.75 2.09 -1.33
H 0.48 3.29 -1.69
H -0.15 -0.46 -1.44
H 0.61 0.77 -2.46

Product (Å), at +13.5 kcal/mol:
C -0.02 -3.04 -0.74
C 0.37 -1.58 -0.99
C 0.14 -0.69 0.21
C -1.29 -0.58 0.65
C 1.17 -0.07 0.80
C 1.14 0.81 2.00
N -1.24 2.19 -1.54
C -0.47 2.91 -0.53
N -0.63 1.38 -2.26
H -1.09 -3.13 -0.55
H 0.21 -3.65 -1.61
H 0.51 -3.44 0.12
H 1.42 -1.53 -1.27
H -1.64 -1.53 1.08
H -1.93 -0.36 -0.20
H -1.45 0.19 1.40
H 2.15 -0.24 0.37
H 0.14 0.94 2.41
H 1.77 0.40 2.79
H 1.53 1.80 1.77
H -0.91 2.69 0.44
H 0.58 2.62 -0.54
H -0.58 3.97 -0.72
H -0.21 -1.20 -1.83
H 0.38 1.34 -2.01

Bond lengths, start to saddle to product (Å; atoms in order): C5–N7 1.47, 2.30, 4.05; N9–H24 1.01, 1.23, 2.65; C2–H24 3.10, 1.42, 1.09